Computed reactions and their energies (electronic energies, gas phase; reactants and products apart; closed-shell steps only; ±0.6 kcal/mol)

Start: CC1=CNSC1.COCCSC
  COCCSC[C@H]1NSC[C@@H]1C   reaction energy -22.9 kcal/mol  (addition)

* * *

Start: CNC(C)(C)C(C)(C)N
  C=C(C)C(C)(C)N.CN   reaction energy 18.4 kcal/mol  (loss of methylamine)
  C=C(C)C(C)(C)NC.N   reaction energy 15.3 kcal/mol  (loss of ammonia)
  C=C(C)NC.C[C-](C)[NH3+]   reaction energy 81.9 kcal/mol
  C.C/N=C(\C)C(C)(C)N   reaction energy 10.3 kcal/mol  (loss of methane)

* * *

Start: FC1B(S)C1=C=S
  FB(S)C=C=C=S   reaction energy -50.2 kcal/mol
  FCC(B=S)=C=S   reaction energy -32.2 kcal/mol
  FC(=S)C1=CB1S   reaction energy -12.4 kcal/mol  ([1,3] shift of a group)

* * *

Start: C=C1CC2(C1)CN2C=O
  C=C1C=C(C/N=C\O)C1   reaction energy -3.9 kcal/mol
  C=C1CC2(CN=CO2)C1   reaction energy -19.9 kcal/mol  ([1,3] shift of a group)
  C=C1CC(=C/N=C\O)C1   reaction energy -6.8 kcal/mol
  C=C1C=C(CNC=O)C1   reaction energy -18.3 kcal/mol
  C=C1CC(CN=C=O)C1   reaction energy -28.2 kcal/mol
  C=C1CC(C)(N=C=O)C1   reaction energy -33.1 kcal/mol
  C=C1CC/C(=N\C=O)C1   reaction energy -37.6 kcal/mol
  C=C(CC=O)CC1=NC1   reaction energy 5.3 kcal/mol